Calculated reactions (electronic energies, gas phase; reactants and products apart; closed-shell steps only; from a machine-learned potential)

CN(/C=C(/Br)C#[CH:1])[OH:2]>>C/[N+](=C/C(Br)=C=[CH2:1])[O-:2]
broken O2–H3; formed C1–H3
barrier 23.1 ± 0.6 kcal/mol; reaction energy -8.3 ± 0.6 kcal/mol

C#C/[C:1]([Br:2])=[CH:3]\N(C)O>>C#C[C:1]#[C:3]N(C)O.[BrH:2]
broken C1–Br2, C3–H4; formed Br2–H4
barrier 67.6 ± 2.1 kcal/mol; reaction energy 32.4 ± 0.6 kcal/mol

C#C/C(Br)=[CH:1]\[N:2](C)[OH:3]>>C#CC(Br)=[C:1]=[N:2]C.[OH2:3]
broken C1–H4, N2–O3; formed O3–H4
barrier 68.1 ± 0.6 kcal/mol; reaction energy -14.8 ± 0.6 kcal/mol

* * *

C=NO[PH:1]C[N:2](CF)C(C)C>>C=NO[P-:1]C[NH+:2](CF)C(C)C
broken P1–H3; formed N2–H3
barrier 50.6 ± 0.8 kcal/mol; reaction energy 37.3 ± 0.8 kcal/mol

CC(C)N(CF)[CH2:2]PON=[CH2:1]>>CC(C)N(CF)/[CH:2]=[PH+]\O[N-][CH3:1]
broken C2–H3; formed C1–H3
barrier 51.3 ± 2.1 kcal/mol; reaction energy 47.6 ± 2.2 kcal/mol

C=NOPC[N:1](CF)[CH:2](C)[CH3:3]>>C=NOPC[NH:1]CF.C[CH:2]=[CH2:3]
broken N1–C2, C3–H4; formed N1–H4
barrier 80.0 ± 0.8 kcal/mol; reaction energy 22.0 ± 0.8 kcal/mol

* * *

ClCCN[CH:4]=[NH:3].N([CH3:1])=[O:2]>>ClCCN[CH:4]([O:2]N=[CH2:1])[NH2:3]
broken C1–H5; formed O2–C4, H5–N3
barrier 20.2 ± 0.6 kcal/mol; reaction energy -19.1 ± 0.6 kcal/mol

C[N:1]=[O:2].ClCC[NH:4]C=[NH:3]>>C[NH:1][O:2][NH:3]/C=[N:4]\CCCl
broken N4–H5; formed N1–H5, O2–N3
barrier 35.8 ± 0.7 kcal/mol; reaction energy 21.4 ± 0.6 kcal/mol

C[N:1]=[O:2].N=C[NH:3]CCCl>>C[N:1]([OH:2])[N:3](C=N)CCCl
broken N3–H4; formed N1–N3, O2–H4
barrier 48.1 ± 0.7 kcal/mol; reaction energy -3.7 ± 0.6 kcal/mol

* * *

C[C@H]1C[C@H](S)[C@@H:1]([OH:2])[C@H:3](N=[S:4])O1>>C[C@@H](C[C@H](S)[CH:1]=[O:2])O/[CH:3]=N/[SH:4]
broken C1–C3, O2–H5; formed S4–H5
barrier 26.2 ± 2.1 kcal/mol; reaction energy -10.5 ± 2.1 kcal/mol

C[C@H:1]1C[C@H](S)[C@@H](O)[C@H:2](N=[S:3])[O:4]1>>C[C:1](C[C@H](S)[C@@H](O)/[CH:2]=N\[SH:3])=[O:4]
broken C1–H5, C2–O4; formed S3–H5
barrier 31.8 ± 2.1 kcal/mol; reaction energy -15.3 ± 2.1 kcal/mol

C[C@H]1C[C@H](S)[C@@H](O)[C@H:1](N=[S:2])O1>>C[C@H]1C[C@H](S)[C@@H](O)/[C:1](=N\[SH:2])O1
broken C1–H3; formed S2–H3
barrier 47.5 ± 2.2 kcal/mol; reaction energy -19.4 ± 2.1 kcal/mol

C[C@H]1C[C@H](S)[C@@H]([OH:1])[C@H]([N:2]=[S:3])O1>>C[C@H]1C[C@H](S)[C@@H]2[C@@H](O1)[NH:2][S:3][O:1]2
broken O1–H4; formed O1–S3, N2–H4
barrier 60.9 ± 2.1 kcal/mol; reaction energy -8.3 ± 2.1 kcal/mol

C[C@H]1C[C@H:1]([SH:2])[C@@H:3](O)[C@H](N=S)O1>>C[C@H]1C[CH:1]=[C:3](O)[C@H](N=S)O1.[SH2:2]
broken C1–S2, C3–H4; formed S2–H4
barrier 77.9 ± 2.2 kcal/mol; reaction energy 16.9 ± 2.1 kcal/mol

* * *

CC/C(=[O+]/[BH2-:2]C)[CH3:1]>>CCC(O[BH:2]C)=[CH2:1].[H:3][H:4]
broken C1–H3, B2–H4; formed H3–H4
barrier 28.6 ± 0.5 kcal/mol; reaction energy -2.5 ± 0.5 kcal/mol

CC/C(=[O+]/[BH2-:3][CH3:2])[CH3:1]>>CCC(O[BH2:3])=[CH2:1].[CH4:2]
broken C1–H4, C2–B3; formed H4–C2
barrier 40.9 ± 0.5 kcal/mol; reaction energy -6.1 ± 0.5 kcal/mol

C[BH2-]/[O+:1]=C(\C)[CH2:2]C>>C[BH2-][OH+:1]/C(C)=[CH:2]\C
broken C2–H3; formed O1–H3
barrier 74.9 ± 0.5 kcal/mol; reaction energy 14.8 ± 0.5 kcal/mol

* * *

CC(C)(Cl)[CH2:3]Cl.O=C(O)[C:1](=O)[Cl:2]>>CC(C)(Cl)[CH:3](Cl)[C:1](=O)C(=O)O.[ClH:2]
broken C1–Cl2, C3–H4; formed C1–C3, Cl2–H4
barrier 66.7 ± 0.8 kcal/mol; reaction energy -0.2 ± 0.8 kcal/mol

* * *

OC[Si@@H:1]1[CH2:2][C@H:3]2C[C@@:4]12F>>OC/[SiH:1]=[C:4](/F)C[CH:3]=[CH2:2]
broken Si1–C2, C3–C4
barrier 38.7 ± 0.6 kcal/mol; reaction energy 24.2 ± 0.6 kcal/mol

OC[Si@@H:1]1C[C@H:2]2[CH2:3][C@@:4]12F>>OC[SiH:1]1C[CH:2]=[C:4](F)[CH2:3]1
broken Si1–C4, C2–C3; formed Si1–C3
barrier 49.2 ± 0.6 kcal/mol; reaction energy -31.1 ± 0.6 kcal/mol

F[C@@]12C[C@@H]1[CH2:4][Si@H:3]2[CH2:2][OH:1]>>F[C@@]12C[C@@H]1[CH2:4][CH2:2][Si@H:3]2[OH:1]
broken O1–C2, Si3–C4; formed O1–Si3, C2–C4
barrier 52.6 ± 0.6 kcal/mol; reaction energy -54.6 ± 0.6 kcal/mol

F[C@@:3]12C[C@@H]1C[Si@H:2]2C[OH:1]>>F[C@H:3]1C[C@@H]1C[Si@H:2]1C[O:1]1
broken O1–H4, Si2–C3; formed O1–Si2, C3–H4
barrier 54.3 ± 0.6 kcal/mol; reaction energy -8.8 ± 0.6 kcal/mol

OC[Si@@H:1]1[CH2:2][C@H]2C[C@:3]21[F:4]>>OC[Si@H:1]([C@@:3]12C[C@@H]1[CH2:2]2)[F:4]
broken Si1–C2, C3–F4; formed Si1–F4, C2–C3
barrier 58.7 ± 0.6 kcal/mol; reaction energy -36.9 ± 0.6 kcal/mol

OC[Si@@H]1C[C@H:1]2[CH2:2][C@@:3]12F>>OC[SiH]1C[CH2:1][CH:2]=[C:3]1F
broken C1–C3, C2–H4; formed C1–H4
barrier 77.7 ± 0.6 kcal/mol; reaction energy -25.6 ± 0.6 kcal/mol

* * *

CCC[CH:1](C=O)[CH2:2][Br:3]>>CCC[C:1](C=O)=[CH2:2].[BrH:3]
broken C1–H4, C2–Br3; formed Br3–H4
barrier 55.5 ± 0.6 kcal/mol; reaction energy 14.6 ± 0.6 kcal/mol

C[CH2:1][CH2:2][CH:3](C=[O:4])CBr>>BrC/[CH:3]=C/[OH:4].C[CH:1]=[CH2:2]
broken C1–H5, C2–C3; formed O4–H5
barrier 60.7 ± 0.6 kcal/mol; reaction energy 30.4 ± 0.6 kcal/mol

CCC[CH:1](C=[O:2])CBr>>CCC/[C:1](=C/[OH:2])CBr
broken C1–H3; formed O2–H3
barrier 68.5 ± 0.6 kcal/mol; reaction energy 4.7 ± 0.6 kcal/mol

CC[CH2:1][CH:2](CBr)[CH:3]=O>>CC/[CH:1]=[CH:2]\CBr.O=[CH2:3]
broken C1–H4, C2–C3; formed C3–H4
barrier 78.3 ± 0.6 kcal/mol; reaction energy 29.9 ± 0.6 kcal/mol

CCC[CH:1]([CH:2]=O)[CH2:3]Br>>CCC/[CH:1]=[CH:3]/Br.O=[CH2:2]
broken C1–C2, C3–H4; formed C2–H4
barrier 80.2 ± 0.6 kcal/mol; reaction energy 31.1 ± 0.6 kcal/mol

O=[CH:3][CH:2](CBr)CC[CH3:1]>>O=[CH:3][CH2:1]CC[CH2:2]CBr
broken C1–H4, C2–C3; formed C1–C3, C2–H4
barrier 95.7 ± 0.6 kcal/mol; reaction energy -0.3 ± 0.6 kcal/mol

* * *

NN/C(=C/F)C1=C[CH2:1][NH:2]1>>NN/C(=C/F)C(C=[CH2:1])=[NH:2]
broken C1–N2
barrier 29.5 ± 0.6 kcal/mol; reaction energy -17.9 ± 0.6 kcal/mol

F/[CH:2]=C(/N[NH2:1])C1=CCN1>>F[CH2:2][C-]([NH+]=[NH:1])C1=CCN1
broken N1–H3; formed C2–H3
barrier 37.2 ± 0.7 kcal/mol; reaction energy 5.2 ± 0.6 kcal/mol

N[NH:1]/C(C1=CCN1)=[CH:2]/F>>N/[N:1]=C(\C1=CCN1)[CH2:2]F
broken N1–H3; formed C2–H3
barrier 52.1 ± 0.6 kcal/mol; reaction energy -14.9 ± 0.6 kcal/mol

N[NH:1]/C(=C/F)C1=[CH:2]CN1>>N[N-:1]/C(=C/F)C1=[NH+]C[CH2:2]1
broken N1–H3; formed C2–H3
barrier 55.1 ± 0.7 kcal/mol; reaction energy 20.6 ± 2.1 kcal/mol

* * *

CC[P:1]1[S:2]N[O:3][C:4]1(O)CC>>CC/[P:1]=[C:4](\O)CC.[NH+](=[S:2])[O-:3]
broken P1–S2, O3–C4
barrier 42.6 ± 0.7 kcal/mol; reaction energy 43.1 ± 0.7 kcal/mol

CCP1SN[O:1][C:2]1(O)[CH2:3]C>>CCP(SN[OH:1])/[C:2](O)=[CH:3]/C
broken O1–C2, C3–H4; formed O1–H4
barrier 54.0 ± 0.7 kcal/mol; reaction energy 14.2 ± 0.7 kcal/mol

CCP1SN[O:1][C:2]1(O)[CH2:3]C>>CCP(SN[OH:1])/[C:2](O)=[CH:3]\C
broken O1–C2, C3–H4; formed O1–H4
barrier 57.5 ± 0.8 kcal/mol; reaction energy 12.2 ± 0.7 kcal/mol

CC[P:1]1SNO[C:2]1(CC)[OH:3]>>CC[PH:1]SNO[C:2](CC)=[O:3]
broken P1–C2, O3–H4; formed P1–H4
barrier 60.6 ± 0.7 kcal/mol; reaction energy -5.1 ± 0.7 kcal/mol

CCP1SNO[C:1]1([OH:2])[CH2:3]C>>CCP1SNO/[C:1]1=[CH:3]\C.[OH2:2]
broken C1–O2, C3–H4; formed O2–H4
barrier 71.8 ± 0.7 kcal/mol; reaction energy 16.3 ± 0.7 kcal/mol

* * *

NOC([PH2:3])=[C:4]=S.O=C(Br)[C:2](O)=[CH2:1]>>NOC(=[PH:3])[C:4](=S)[C:2](O)(C(=O)Br)[CH3:1]
broken P3–H5; formed C1–H5, C2–C4
barrier 23.8 ± 0.8 kcal/mol; reaction energy -33.3 ± 0.8 kcal/mol

NOC([PH2:3])=[C:4]=S.O=C(Br)[C:2](O)=[CH2:1]>>NOC(=[PH:3])[C:4](=S)[CH2:1][CH:2](O)C(=O)Br
broken P3–H5; formed C1–C4, C2–H5
barrier 23.9 ± 0.8 kcal/mol; reaction energy -31.5 ± 0.9 kcal/mol

NOC(P)=[C:3]=[S:4].OC(C(Br)=[O:2])=[CH2:1]>>NO/C(P)=[C:3]1\[O:2]C(Br)=C(O)[CH2:1][S:4]1
formed C1–S4, O2–C3
barrier 27.6 ± 0.8 kcal/mol; reaction energy -15.2 ± 0.8 kcal/mol

NO[C:3](P)=[C:4]=S.OC(C(Br)=[O:2])=[CH2:1]>>NO[C:3]1(P)[O:2]C(Br)=C(O)[CH2:1][C:4]1=S
formed C1–C4, O2–C3
barrier 29.5 ± 2.2 kcal/mol; reaction energy -23.4 ± 0.8 kcal/mol

C=C(O)[C:1](Br)=[O:2].NOC([PH2:3])=[C:4]=S>>C=C(O)[CH:1](Br)[O:2][C:4](=S)C(ON)=[PH:3]
broken P3–H5; formed C1–H5, O2–C4
barrier 35.6 ± 0.8 kcal/mol; reaction energy -16.3 ± 0.8 kcal/mol

* * *

CCOC[C:2]1(C(C)=[CH2:1])C[CH2:3]1>>CCOC[C:2]1=C(C)[CH2:1][CH2:3]C1
broken C2–C3; formed C1–C3
barrier 57.0 ± 2.0 kcal/mol; reaction energy -23.5 ± 0.4 kcal/mol

CCOC[C:2]1(C(C)=[CH2:1])[CH2:3][CH2:4]1>>CCOC[C:2](=C(C)[CH3:1])[CH:3]=[CH2:4]
broken C2–C4, C3–H5; formed C1–H5
barrier 69.6 ± 2.0 kcal/mol; reaction energy -6.0 ± 0.4 kcal/mol

C=C(C)C1(C[O:1][CH2:2][CH3:3])CC1>>C=C(C)C1(C[OH:1])CC1.[CH2:2]=[CH2:3]
broken O1–C2, C3–H4; formed O1–H4
barrier 71.5 ± 0.4 kcal/mol; reaction energy 18.2 ± 0.4 kcal/mol

C=C(C)C1([CH2:1][O:2][CH2:3]C)CC1>>C=C(C)C1([CH:1]=[O:2])CC1.C[CH3:3]
broken C1–H4, O2–C3; formed C3–H4
barrier 88.3 ± 0.5 kcal/mol; reaction energy 1.2 ± 0.4 kcal/mol

C[C:2](C1(CO[CH2:3]C)CC1)=[CH2:1]>>C[C@H:2]1C2(CC2)CO[C@@H:3](C)[CH2:1]1
broken C3–H4; formed C1–C3, C2–H4
barrier 105.2 ± 0.6 kcal/mol; reaction energy -21.9 ± 0.4 kcal/mol